Calculated relative energies of isomers, kcal/mol (electronic energies, gas phase; best shapes found; machine-learned potential, ±0.6 kcal/mol)

| isomer | energy |
|---|---|
| C/C(O)=C(/C)[Si](C)(C)C | 0.0 |
| CC(=O)C(C)C[SiH](C)C | 1.6 |
| C/C(O)=C(/C)C[SiH](C)C | 10.8 |
| C[C@@H](O)[C@@]1(C)C[Si]1(C)C | 25.3 |

| isomer | energy |
|---|---|
| COS(=O)(=O)OC(C)O | 0.0 |
| COS(=O)(=O)OCCO | 11.9 |
| COS1(=O)(O)OCCO1 | 55.3 |

| isomer | energy |
|---|---|
| CC1OC/C(=N\O)CS1 | 0.0 |
| CC1OCC(NO)=CS1 | 11.1 |
| C=CS/C=C(\CO)NO | 26.3 |
| C=COCC(C=S)NO | 34.1 |

| isomer | energy |
|---|---|
| O=C1CC=C(CCO)C1 | 0.0 |
| O=C1C[C@@H]2CCO[C@H]2C1 | 1.9 |
| O=C1CCC2(CCO2)C1 | 8.3 |
| C=C/C(=C\C=O)CCO | 21.3 |
| C=C(/C=C\C=O)CCO | 23.7 |
| OC/C=C1/C[C@@]2(O)C[C@@H]12 | 47.5 |

| isomer | energy |
|---|---|
| C=NCC(=N)NC(=O)F | 0.0 |
| C/N=C\C(N)=N/C(=O)F | 5.2 |
| CN1CC(=N)N=C(F)O1 | 44.9 |
| C=NO/C(F)=N\C(=C)N | 63.2 |

| isomer | energy |
|---|---|
| C=C(O)C(F)SC=O | 0.0 |
| O=CS[C@]1(O)C[C@H]1F | 12.4 |
| O[C@@]1(OC=S)C[C@H]1F | 19.2 |